Lowest calculated barriers found (electronic energies, gas phase; reactants and products apart; closed-shell steps only; from a machine-learned potential)

CCN1C=N1.N#CC1(F)CS1
* CC/N=C/N=S1/CC1(F)C#N, barrier 0.93 ± 0.09 eV, energy change -1.38 ± 0.03 eV

---

C1SC2=C1NN2.C=C(O)C(=C)Br
* OC1=C(Br)C[C@@]23NN[C@@]2(CS3)C1, barrier 0.16 ± 0.04 eV, energy change -3.90 ± 0.04 eV
* C=C(Br)[C@@](C)(O)[C@]12NN=C1CS2, barrier 1.03 ± 0.04 eV, energy change -2.20 ± 0.04 eV

---

C/N=C(\C)C1C(C)(C)C1(C)C
* C=C(C)C(/C(C)=N/C)C(C)C, barrier 3.34 ± 0.09 eV, energy change -0.29 ± 0.03 eV

---

C[C@@]1(O)CC[C@@]1(CO)CNN
* C[C@@]1(O)CC[C@]1(C=N)CO.N, barrier 3.14 ± 0.03 eV, energy change -0.54 ± 0.03 eV

---

C=C(O)C/C(C)=C(/S)BO
* C=C(C)C(S)BO.C=C=O, barrier 1.93 ± 0.03 eV, energy change +1.03 ± 0.03 eV
* C=C(O)CC(C)(BO)C=S, barrier 2.08 ± 0.03 eV, energy change +0.24 ± 0.03 eV
* C=CC/C(C)=C(/S)B(O)O, barrier 2.33 ± 0.03 eV, energy change -1.79 ± 0.03 eV
* CC(=O)C/C(C)=C(/S)BO, barrier 2.58 ± 0.03 eV, energy change -0.43 ± 0.03 eV

---

O=C1COC2N=C2CS1
* [CH]OCC(=O)SCC#N, barrier 1.62 ± 0.03 eV, energy change +1.41 ± 0.03 eV
* N=C1[C]OCC(=O)SC1, barrier 2.21 ± 0.03 eV, energy change +1.11 ± 0.03 eV
* O=C(CO)S/C=C1C=N\1, barrier 2.88 ± 0.03 eV, energy change +0.74 ± 0.03 eV
* [NH-]C1=COCC(=O)[S+]=C1, barrier 3.08 ± 0.09 eV, energy change +1.03 ± 0.09 eV
* OC1=COC2N=C2CS1, barrier 3.33 ± 0.03 eV, energy change +0.64 ± 0.03 eV
* O=CC(=O)SCC1C=N1, barrier 3.42 ± 0.03 eV, energy change +0.13 ± 0.03 eV